Isomers, calculated energies in kcal/mol (electronic energies, gas phase; best shapes found; ±0.6 kcal/mol)

isomer,energy
COC(C)/P=C(\C)F,0
C=C(F)PC(C)OC,1
C=C(F)[PH](=CC)OC,12

---

isomer,energy
F[C@@H]1CSN[C@H](F)C1,0
FC[C@@H]1CSN[C@@H]1F,7
CC(F)CS/N=C\F,11
CC(F)CS/N=C/F,14

---

isomer,energy
CC(=P)C(C=S)CO,0
CC(=P)OC/C=C\S,2
C[C@@]1(P)OC[C@@H]1C=S,9

---

isomer,energy
N#CC(F)C#N,0
N#CC1N=C1F,29
[C-]#[N+]C1(F)C=N1,47
N#CC=C=NF,59
N=C=C1N=C1F,68